Isomers by computed energy, kcal/mol (gas phase, no zero-point energy; best shapes found; ±0.6 kcal/mol)

C=C=CCC(C)=C=S < C#CC1CC(C)=C1S < C#C[C@H]1C[C@@]1(C)C=S < C=C1C[C@H]2C(=C)[C@@]12S
0, 2, 3, 9

C=NC/C=C(\O)CC < CCC(=O)C1CNC1 < C/C=C(\O)C1CNC1 < CCC(O)=C1CNC1
0, 1, 8, 14

CC1(Br)CNCCN1SS < C=CNCC(C)(Br)NSS < CC1(Br)CNCC[NH+]1S[S-]
0, 14, 23

OB(O)[C@H]1CCCC[C@@H]1O < OB(O)[C@@H]1CC[C@@H](O)CC1 < OB(O)C1CCCCOC1 < OCC1CCCCOB1O < C=CCCC(CO)B(O)O
0, 7, 16, 22, 26